[R]C=CC=C=O: calculated barriers against R (electronic energies, gas phase; closed-shell steps only; lowest routes found; from a machine-learned potential)

R = dimethylamino: CN(C)/C=C/C=C=O → C#CN(C)C.C#CO

barrier, eV
C[Si](C)(C)/C=C/C=C=O → C#CO.C#C[Si](C)(C)C: 3.40 ± 0.03
O=C=C/C=C/B(O)O → C#CB(O)O.C#CO: 3.78 ± 0.03
CC(C)(C)/C=C/C=C=O → C#CC(C)(C)C.C#CO: 3.87 ± 0.02
C/C=C/C=C=O → C#CC.C#CO: 3.93 ± 0.01
O=C=C/C=C/S → C#CO.C#CS: 3.97 ± 0.02
CN(C)/C=C/C=C=O → C#CN(C)C.C#CO: 4.12 ± 0.03